[R]C=C=C with methyl vinyl ether (addition): calculated barriers for 5 substituents R (gas phase, electronic energies; relative to separate molecules; lowest routes found; from a machine-learned potential)

R = isopropyl: C=C=CC(C)C.C=COC → COCCCC#CC(C)C

barrier, reaction energy (kcal/mol)
fluoromethyl: 35.4 ± 0.6, -20.8 ± 0.6
isopropyl: 36.0 ± 0.4, -22.9 ± 0.4
2-hydroxyethyl: 36.7 ± 0.4, -22.2 ± 0.4
acetamido: 38.9 ± 0.8, -16.2 ± 0.8
methoxy: 39.0 ± 0.4, -13.8 ± 0.4